[R]CC(=O)F with pyrrole (addition): calculated barriers for 5 substituents R (gas phase, electronic energies; relative to separate molecules; lowest routes found; from a machine-learned potential, ±0.9 kcal/mol)

R = fluoromethyl: O=C(F)CCF.c1cc[nH]c1 → OC(F)(CCF)n1cccc1

R,barrier / kcal/mol,reaction energy / kcal/mol
methylsulfonyl,49.5,-10.2
cyclopropyl,50.4,-5.3
fluoromethyl,50.9,-4.8
cyclobutyl,53.5,-4.9
methylsulfinyl,46.5,-10.3